Calculated reaction path (gas phase, no zero-point energy; ±1.4 kcal/mol)

CC(C)/C=C\C(=O)C#N → CC(C)C1C=C(C#N)O1 (ring closure (ring of 4))

Start (Å)
C 1.8 -0.4 0.4
C 0.7 -0.9 -0.5
C -0.2 -1.9 0.3
C -0.0 0.2 -1.2
C -0.8 1.2 -0.7
C -1.1 1.5 0.7
O -0.7 0.9 1.7
C -1.9 2.7 0.8
N -2.6 3.7 0.9
H 1.4 0.2 1.2
H 2.4 -1.2 0.8
H 2.5 0.3 -0.2
H 1.2 -1.5 -1.3
H -0.7 -1.3 1.2
H -1.0 -2.3 -0.3
H 0.4 -2.7 0.7
H 0.0 0.1 -2.3
H -1.2 1.9 -1.4

Saddle point (Å), 47.1 kcal/mol above the start
C 1.5 -0.0 0.5
C 0.6 -0.8 -0.3
C 0.1 -2.1 0.4
C -0.6 -0.1 -0.9
C -0.7 1.3 -1.1
C -1.1 1.6 0.2
O -1.3 0.6 0.9
C -1.1 2.9 0.8
N -1.1 4.0 1.3
H 1.0 0.2 1.5
H 2.4 -0.6 0.7
H 1.8 0.9 0.1
H 1.1 -1.2 -1.2
H -0.5 -1.8 1.3
H -0.6 -2.7 -0.3
H 0.9 -2.7 0.7
H -1.2 -0.8 -1.6
H -0.8 1.9 -2.0

Product (Å), 17.7 kcal/mol from the start
C 1.6 -0.1 0.4
C 0.6 -0.9 -0.3
C 0.2 -2.1 0.4
C -0.7 -0.0 -0.6
C -0.6 1.4 -1.1
C -1.1 1.7 0.1
O -1.3 0.5 0.6
C -1.6 2.9 0.7
N -1.9 3.9 1.3
H 1.2 0.2 1.4
H 2.5 -0.7 0.6
H 1.9 0.8 -0.1
H 0.9 -1.1 -1.3
H -0.3 -1.9 1.4
H -0.6 -2.7 -0.1
H 1.0 -2.8 0.6
H -1.4 -0.6 -1.1
H -0.2 1.9 -2.0

Bond lengths, start to saddle to product (Å; atoms in order): C4–O7 3.04, 2.08, 1.49


CS/C(C)=N/N(C)OO → C/N=N/C(C)=[S+]\C.[O-]O (dissociation)

Start (Å)
C 0.1 2.9 -0.1
S 1.4 2.0 0.8
C 0.8 0.4 0.5
C 1.7 -0.7 1.1
N -0.3 0.2 -0.0
N -0.7 -1.2 -0.2
C -2.1 -1.3 -0.0
O -0.5 -1.5 -1.6
O 0.8 -1.9 -1.8
H -0.8 2.8 0.4
H 0.4 4.0 -0.0
H 0.0 2.6 -1.1
H 2.5 -0.9 0.3
H 2.2 -0.3 2.0
H 1.2 -1.6 1.3
H -2.5 -2.3 -0.2
H -2.4 -1.0 1.0
H -2.7 -0.6 -0.7
H 0.8 -2.8 -1.5

Saddle point (Å), 27.5 kcal/mol above the start
C 0.1 2.8 -0.2
S 1.5 1.9 0.5
C 0.8 0.3 0.6
C 1.8 -0.8 1.1
N -0.5 0.1 0.3
N -0.9 -1.1 0.3
C -2.3 -1.2 0.1
O -0.3 -1.6 -2.2
O 0.9 -1.5 -1.9
H -0.7 2.8 0.5
H 0.5 3.8 -0.3
H -0.1 2.4 -1.2
H 2.5 -1.0 0.3
H 2.3 -0.4 2.0
H 1.2 -1.7 1.3
H -2.5 -2.0 -0.6
H -2.8 -1.4 1.1
H -2.7 -0.3 -0.3
H 1.0 -2.1 -1.2

Product (Å), 17.5 kcal/mol from the start
C 0.1 3.1 0.6
S 1.5 2.1 0.8
C 0.9 0.5 0.4
C 1.9 -0.6 0.5
N -0.3 0.4 -0.0
N -0.7 -0.8 -0.3
C -2.1 -0.9 -0.7
O -0.5 -3.9 -1.1
O 0.4 -3.3 -0.4
H -0.8 2.8 1.2
H 0.4 4.1 0.8
H -0.3 3.1 -0.5
H 2.0 -1.1 -0.5
H 2.9 -0.2 0.8
H 1.6 -1.3 1.2
H -2.1 -1.4 -1.7
H -2.6 -1.5 0.0
H -2.5 0.1 -0.8
H 0.1 -2.3 -0.3

Changing bonds at start, saddle and product (Å; atoms numbered as listed): N6–O8 1.43, 2.59, 3.18